Calculated barriers (gas phase, electronic energies; closed-shell steps only; machine-learned potential)

C=C(Cl)C(=O)Cl
- O=C=C(Cl)CCl: activation energy 211 ± 2 kJ/mol
- ClC1=C(Cl)OC1: activation energy 255 ± 2 kJ/mol
- Cl.O=C1C=C1Cl: activation energy 276 ± 2 kJ/mol
- C#CC(=O)Cl.Cl: activation energy 353 ± 2 kJ/mol

C[C@@H]1C[C@H]2S[C@]1(Br)C2=O
- CC(CC=S)C(Br)=C=O: activation energy 186 ± 3 kJ/mol
- C=CCC1SC(Br)=C1O: activation energy 251 ± 3 kJ/mol
- CC1C[C-]2[S+]3C2(O)C13Br: activation energy 350 ± 3 kJ/mol

CCC1=C=C(C)C(=S)CCC1
- C=CCC(=C=C(C)C=S)CC: activation energy 311 ± 9 kJ/mol